Lowest calculated barriers found (gas phase, electronic energies; ±1 kJ/mol)

{"reactant": "CC(=O)C(C)[O-]", "reactions_kj_mol": [{"product": "C=C([O-])C(C)O", "barrier": 65, "reaction_energy": -41, "type": "[1,4] hydrogen shift"}, {"product": "C[CH-]OC(C)=O", "barrier": 138, "reaction_energy": 107, "type": "[1,2] shift of a group"}, {"product": "[CH2-]C(O)C(C)=O", "barrier": 155, "reaction_energy": 90, "type": "[1,3] hydrogen shift"}, {"product": "C=CC(C)([O-])O", "barrier": 179, "reaction_energy": 17}, {"product": "C/C([O-])=C(/C)O", "barrier": 181, "reaction_energy": 20, "type": "[1,2] hydrogen shift"}, {"product": "COC(C)[C-]=O", "barrier": 316, "reaction_energy": 167, "type": "[1,3] shift of a group"}]}